[1,3] hydrogen shift, calculated barrier and reaction energy (gas phase, electronic energies; closed-shell steps only; from a machine-learned potential, ±0.6 kcal/mol)

(barrier, reaction energy; kcal/mol)
C[Si](C)(C)c1cc(CCl)n[nH]1 → C[Si](C)(C)C1=[NH+][N-]/C(=C\Cl)C1: 104.4, 43.6
ONC1=C=NCC1 → O/N=C1/C=NCC1: 22.6, -64.9
OP(/C=N/CS)CCl → OP(/C=[NH+]/C[S-])CCl: 35.2, 24.5
COCc1cc(O)n[nH]1 → COCC1=[NH+]N=C([O-])C1: 78.6, 22.7